[1,5] hydrogen shift: 6 computed examples (gas phase, electronic energies; closed-shell steps only; from a machine-learned potential, ±0.6 kcal/mol)

barrier, reaction energy in kcal/mol
CC1PC(N=O)=C1N>>CC1P/C(=N/O)C1=N  7  -7
O=c1nc(C(=S)Br)cc(S)[pH]1>>O=c1[nH]c(C(=S)Br)cc(S)p1  34  -26
C#C/C(S)=C1\CCOC1>>C=C=C(S)C1=CCOC1  48  -1
CC(=O)C1=C([SiH3])C1C>>CC1=C([SiH3])C/1=C(\C)O  68  16
C/N=C/C(=N\N)C(=S)N=N>>C/N=C/C(N=N)=C(\S)N=N  71  19
C=CC1=C(O)CCC1>>C/C=C1/CCC=C1O  76  2